Calculated reactions, lowest barriers found (electronic energies, gas phase; products apart; closed-shell steps only; from a machine-learned potential)

C#C/N=C(C=S)/C=C\C
1. C/C=C\C1=CSC=C=N1; activation energy 92 ± 9 kJ/mol; reaction energy -31 ± 3 kJ/mol
2. C#CN/C(C=S)=C\C=C; activation energy 126 ± 3 kJ/mol; reaction energy 8 ± 3 kJ/mol
3. C=C=NC(=C=S)/C=C\C; activation energy 204 ± 3 kJ/mol; reaction energy -23 ± 3 kJ/mol
4. C#CNC(=C=CC)C=S; activation energy 298 ± 3 kJ/mol; reaction energy 77 ± 3 kJ/mol

---

C[C@]1([C@H](Cl)/C(O)=C\N)NCS1
1. C=[NH+][C@@](C)([S-])[C@H](Cl)/C(O)=C\N; activation energy 109 ± 3 kJ/mol; reaction energy 56 ± 3 kJ/mol
2. CC1(/C=C(/O)C=N)NCS1.Cl; activation energy 122 ± 3 kJ/mol; reaction energy 52 ± 3 kJ/mol
3. C/C(=[NH+]\C[S-])C(Cl)/C(O)=C\N; activation energy 145 ± 3 kJ/mol; reaction energy 63 ± 3 kJ/mol
4. CC1=NCS1.NC/C(O)=C/Cl; activation energy 230 ± 3 kJ/mol; reaction energy 51 ± 3 kJ/mol

---

CNOC(C)SCF
1. C=N.CC(O)SCF; activation energy 239 ± 2 kJ/mol; reaction energy -67 ± 2 kJ/mol

---

CN(CC(F)(F)F)N=O
1. C/N=N/OCC(F)(F)F; activation energy 222 ± 3 kJ/mol; reaction energy 37 ± 3 kJ/mol
2. CO/N=N/CC(F)(F)F; activation energy 232 ± 3 kJ/mol; reaction energy 27 ± 3 kJ/mol
3. C=NCC(F)(F)F.N=O; activation energy 247 ± 3 kJ/mol; reaction energy 139 ± 3 kJ/mol
4. C/N=C\C(F)(F)F.N=O; activation energy 267 ± 3 kJ/mol; reaction energy 158 ± 9 kJ/mol
5. CN(C=C(F)F)N=O.F; activation energy 328 ± 3 kJ/mol; reaction energy 135 ± 3 kJ/mol
6. C=NC.O=NC(F)(F)F; activation energy 337 ± 3 kJ/mol; reaction energy 160 ± 3 kJ/mol

---

NC/N=C/C#CCl
1. C=NC=C=C(N)Cl; activation energy 316 ± 2 kJ/mol; reaction energy -23 ± 2 kJ/mol
2. N/C=N/C=C=CCl; activation energy 318 ± 2 kJ/mol; reaction energy -75 ± 2 kJ/mol

---

C/N=C1/CC1CO
1. C=NC(=C)CCO; activation energy 229 ± 9 kJ/mol; reaction energy -87 ± 2 kJ/mol